Lowest calculated barriers found (electronic energies, gas phase; products apart)

product, barrier, reaction energy (kcal/mol)

**O/C(F)=C(/O)CN1CC1**
O=C(F)C1(O)CCNC1	40.6 ± 0.7	-49.0 ± 0.6
F.O=C=C(O)CN1CC1	56.3 ± 0.6	+19.2 ± 0.6
CC/N=C/C(O)=C(\O)F	62.8 ± 2.1	-26.3 ± 0.6
[CH2-][NH+]1COC(F)=C(O)C1	63.6 ± 0.6	+47.0 ± 0.6
C=NCC(O)(F)C(=C)O	66.8 ± 0.7	-22.9 ± 0.6
CC/N=C\C(O)=C(/O)F	75.3 ± 2.1	-11.7 ± 0.6
O=C(CN1CC1)C(O)F	76.9 ± 0.6	-12.2 ± 0.6